Calculated reactions and barriers (gas phase, electronic energies; products apart)

reactant: C/C=C/[C:1](C)([Cl:2])[NH:3]S
product: C/C=C/[C:1](C)=[N:3]\S.[ClH:2]
bonds: broken C1-Cl2, N3-H4; formed Cl2-H4
reaction energy: 0.38 ± 0.02 eV
barrier: 0.97 ± 0.03 eV

reactant: CC(Cl)(N[SH:3])/[CH:2]=[CH:1]/C
product: C[C@]1(Cl)N[S:3][C@H:1](C)[CH2:2]1
bonds: broken S3-H4; formed C1-S3, C2-H4
reaction energy: -0.72 ± 0.02 eV
barrier: 2.40 ± 0.09 eV

reactant: CC(Cl)(/[CH:2]=[CH:1]/C)[NH:3]S
product: C[C@@]1(Cl)[C@H:2]([CH2:1]C)[N:3]1S
bonds: broken N3-H4; formed C1-H4, C2-N3
reaction energy: 0.63 ± 0.02 eV
barrier: 2.88 ± 0.03 eV


reactant: FC1C[CH2:4]C1=[C:3]=N[C:2]#[C:1]F
product: FC1C[CH:4]=C1[C:3]1=N[C:2]/1=[CH:1]\F
bonds: broken C4-H5; formed C1-H5, C2-C3
reaction energy: -0.76 ± 0.03 eV
barrier: 2.31 ± 0.03 eV

reactant: FC#CN=C=C1C[CH2:1][CH:2]1[F:3]
product: FC#CN=C=C1C[CH:1]=[CH:2]1.[FH:3]
bonds: broken C1-H4, C2-F3; formed F3-H4
reaction energy: 0.72 ± 0.03 eV
barrier: 2.68 ± 0.03 eV


reactant: C=C(C)O[CH:1]([OH:2])[Cl:3]
product: C=C(C)O[CH:1]=[O:2].[ClH:3]
bonds: broken C1-Cl3, O2-H4; formed Cl3-H4
reaction energy: 0.00 ± 0.02 eV
barrier: 0.93 ± 0.02 eV

reactant: CC(=[CH2:1])[O:2][CH:3](Cl)[OH:4]
product: CC([CH3:1])=[O:2].Cl[CH:3]=[O:4]
bonds: broken O2-C3, O4-H5; formed C1-H5
reaction energy: -0.18 ± 0.02 eV
barrier: 1.29 ± 0.02 eV

reactant: C=C(C)[O:1][CH:2](Cl)[OH:3]
product: C=C(C)[OH:1].Cl[CH:2]=[O:3]
bonds: broken O1-C2, O3-H4; formed O1-H4
reaction energy: 0.30 ± 0.02 eV
barrier: 1.99 ± 0.02 eV

reactant: C[C:2](=[CH2:1])[O:3][CH:4](O)[Cl:5]
product: C[C:2]#[CH:1].O[CH:4]=[O:3].[ClH:5]
bonds: broken C1-H6, C2-O3, C4-Cl5; formed Cl5-H6
reaction energy: 1.15 ± 0.02 eV
barrier: 2.42 ± 0.02 eV